Calculated reactions (gas phase, electronic energies; products apart; ±0.6 kcal/mol)

CCC/C(C#[C:1]C)=C(\C)[OH:2] → CCCC(=C=[CH:1]C)C(C)=[O:2] ([1,5] hydrogen shift): broken O2-H3; formed C1-H3; barrier 39.8 kcal/mol   reaction energy -6.5 kcal/mol

C/C(O)=[C:3](/C#[C:4]C)[CH2:2][CH2:1]C → CC(O)=[C:3]=C=[CH:4]C.C[CH:1]=[CH2:2] (loss of propene): broken C1-H5, C2-C3; formed C4-H5; barrier 73.0 kcal/mol   reaction energy +39.7 kcal/mol

CC#C/C([CH2:1]CC)=[C:2](/C)O → CC#C/C(=[CH:1]\CC)[CH:2](C)O ([1,3] hydrogen shift): broken C1-H3; formed C2-H3; barrier 83.7 kcal/mol   reaction energy +7.0 kcal/mol

CCC/C(C#C[CH3:1])=[C:2](\C)O → CCCC(=C=C=[CH2:1])[CH:2](C)O ([1,5] hydrogen shift): broken C1-H3; formed C2-H3; barrier 85.0 kcal/mol   reaction energy +20.2 kcal/mol

CC#C/[C:1](CCC)=C(\O)[CH3:2] → CC#C[CH:1](CCC)C(O)=[CH2:2] ([1,3] hydrogen shift): broken C2-H3; formed C1-H3; barrier 85.7 kcal/mol   reaction energy +8.7 kcal/mol

* * *

C[CH:3]([O:2]C(Cl)=[CH2:1])[NH:4]CCN → C/[CH:3]=[N:4]\CCN.ClC([CH3:1])=[O:2] (fragmentation): broken O2-C3, N4-H5; formed C1-H5; barrier 19.3 kcal/mol   reaction energy -5.6 kcal/mol

C=C(Cl)OC(C)[NH:1][CH2:2][CH2:3]N → C=C(Cl)OC(C)[NH2:1].N[CH:3]=[CH2:2] (fragmentation): broken N1-C2, C3-H4; formed N1-H4; barrier 81.1 kcal/mol   reaction energy +12.6 kcal/mol

* * *

N#CO[C:1](OCC=[NH:3])=[O:2] → N#CO[C:1]1([OH:2])OCC=[N:3]1 (rearrangement): broken N3-H4; formed C1-N3, O2-H4; barrier 51.1 kcal/mol   reaction energy -1.5 kcal/mol

N#CO[C:1](O[CH2:3]C=[NH:4])=[O:2] → N#CO[C:1]1([OH:2])O[CH:3]=C[NH:4]1 (rearrangement): broken C3-H5; formed C1-N4, O2-H5; barrier 57.2 kcal/mol   reaction energy +3.7 kcal/mol

O=[C:3](OC[CH:4]=[NH:5])[O:2]C#[N:1] → C(=[NH:1])=[O:2].O=[CH:3]OC[C:4]#[N:5] (loss of isocyanic acid): broken O2-C3, C4-H6, N5-H7; formed N1-H7, C3-H6; barrier 62.3 kcal/mol   reaction energy -18.1 kcal/mol

N#COC(=[O:1])[O:2][CH2:3][CH:4]=N → N#COC([OH:1])=[O:2].N=[C:4]=[CH2:3] (fragmentation): broken O2-C3, C4-H5; formed O1-H5; barrier 64.2 kcal/mol   reaction energy +18.7 kcal/mol

N#COC(=O)O[CH2:1]C=[NH:2] → N#COC(=O)O/[CH:1]=C/[NH2:2] ([1,3] hydrogen shift): broken C1-H3; formed N2-H3; barrier 65.2 kcal/mol   reaction energy +2.8 kcal/mol